Easiest reactions found, calculated (gas phase, no zero-point energy; reactants and products apart; closed-shell steps only; from a machine-learned potential)

reaction, barrier, reaction energy (kcal/mol)
O=C(Cl)CO.O[C@H]1C[C@H]1Br>>Cl.O=CCC(Br)C(=O)CO,36 ± 1,-23 ± 1
C=N[C@](C)(Cl)S[C@@H](C)N>>CC1=NCNC(C)S1.Cl,19 ± 1,-11 ± 1
C=N[C@](C)(Cl)S[C@@H](C)N>>C=NC(=C)SC(C)N.Cl,31 ± 1,+16 ± 1
C=N[C@](C)(Cl)S[C@@H](C)N>>C/N=C(/C)Cl.CC(N)=S,34 ± 1,-7 ± 1
C=CC(=O)C(O)(CC)CCC>>C/C=C(/O)CCC.CC=C=O,73 ± 1,+29 ± 1
C=CC(=O)C(O)(CC)CCC>>CCC[C@]1(O)CC[C@H](C)C1=O,78 ± 2,-15 ± 1
C=CC(=O)C(O)(CC)CCC>>C=CC(=O)C(=O)CC.CCC,93 ± 1,+16 ± 1